Loss of ethane: 12 computed examples (gas phase, electronic energies; products apart, ions in contact; closed-shell steps only; machine-learned potential)

(reaction energy, barrier; kcal/mol)
CC[N+](C)(C)CSC | CC.CSC=[N+](C)C | 5.8 ± 0.6 | 83.9 ± 0.7
CC#CCNC(N)CC | CC.CC#CC/N=C/N | 10.2 ± 0.6 | 99.2 ± 0.6
CC[N+](C)(C)CC(C)(C)C | CC.C[N+](C)=CC(C)(C)C | 10.6 ± 0.7 | 83.8 ± 0.8
C=CC[N+](C)(C)CC | C=CC[N+](=C)C.CC | 19.1 ± 0.6 | 82.1 ± 0.6
CC[N+](C)(C)C[Si](C)(C)C | CC.C[N+](C)=C[Si](C)(C)C | 12.1 ± 0.7 | 86.5 ± 0.8
CC[N+](C)(C)CC(=O)OC | C=[N+](C)CC(=O)OC.CC | 19.3 ± 0.7 | 85.6 ± 2.1
C=CC[N+](C)(C)CC | C=CC=[N+](C)C.CC | 9.0 ± 0.6 | 86.9 ± 2.1
CC[N+](C)(C)CC1CCC1 | CC.C[N+](C)=CC1CCC1 | 10.9 ± 0.7 | 87.1 ± 0.7
CCCOC(C)F | C=[O+][C-](C)F.CC | 82.3 ± 0.5 | 99.9 ± 2.1
C=C(CC)CCF | C=C=CCF.CC | 35.9 ± 0.5 | 106.0 ± 2.1
CC=C=C(S)CC | CC.CC=C=C=S | 20.4 ± 0.5 | 77.9 ± 0.5
C=C(/C=N\N)C(C)(P)CC | C=C(/C=N\N)C(C)=P.CC | 15.6 ± 0.7 | 87.3 ± 0.7